Computed barriers and reaction energies (electronic energies, gas phase; products apart)

CO[C:1]1(BN)[O:2][C:3]1=N>>CO[C:1](BN)=[O:2].[NH+]#[C-:3]
broken C1–C3, O2–C3
ΔE -9.8 ± 0.6 kcal/mol, barrier 29.8 ± 0.6 kcal/mol

NB[C:3]1([O:2][CH3:1])C(=[NH:5])[O:4]1>>NB[C:3](C(=[O:4])[NH:5][CH3:1])=[O:2]
broken C1–O2, C3–O4; formed C1–N5
ΔE -43.0 ± 0.6 kcal/mol, barrier 40.5 ± 0.6 kcal/mol

N[C:1]#C[CH2:2][CH:3](N)[NH2:4]>>N[CH:1]=C=[CH2:2].N[CH:3]=[NH:4]
broken C2–C3, N4–H5; formed C1–H5
ΔE 11.1 ± 0.5 kcal/mol, barrier 46.3 ± 0.5 kcal/mol

NC#CC[CH:1]([NH2:2])[NH2:3]>>NC#CC[CH:1]=[NH:3].[NH3:2]
broken C1–N2, N3–H4; formed N2–H4
ΔE 15.3 ± 0.5 kcal/mol, barrier 56.7 ± 0.5 kcal/mol

NC#C[CH2:1][CH:2](N)[NH2:3]>>NC#C/[CH:1]=[CH:2]/N.[NH3:3]
broken C1–H4, C2–N3; formed N3–H4
ΔE 12.7 ± 0.5 kcal/mol, barrier 66.4 ± 0.5 kcal/mol

NC(C[C:2]#[C:1]N)[NH2:3]>>NC1C[CH:2]=[C:1](N)[NH:3]1
broken N3–H4; formed C1–N3, C2–H4
ΔE -32.1 ± 0.5 kcal/mol, barrier 78.9 ± 2.1 kcal/mol

NC(N)[CH2:2]C#C[NH2:1]>>NC(N)[CH:2]=C=C=[NH:1].[H:3][H:4]
broken N1–H3, C2–H4; formed H3–H4
ΔE 38.2 ± 0.5 kcal/mol, barrier 88.5 ± 0.5 kcal/mol